Isomers, calculated energies in kcal/mol (gas phase, electronic energies; best shapes found; ±0.4 kcal/mol)

isomer,energy
C1=C[C@H](CC2CC2)[C@@H]2C[C@H]12,0.0
C=CC/C=C\C=C/C1CC1,10.2
C(/C=C\C1CC1)=C/C1CC1,13.7